[R][SiH2]Cl with phosphaethene (addition): computed barriers against R (electronic energies, gas phase; relative to separate molecules; lowest routes found)

R = methylthio: C=P.CS[SiH2]Cl → CS[SiH](Cl)CP

barrier, eV
C=P.O=C[SiH2]Cl → O=C[SiH](Cl)CP: 0.74 ± 0.02
C=P.NC(=O)[SiH2]Cl → NC(=O)[SiH](Cl)CP: 0.95 ± 0.02
C=P.N#CC[SiH2]Cl → N#CC[SiH](Cl)CP: 1.08 ± 0.02
C=P.[SiH3]Cl → PC[SiH2]Cl: 1.09 ± 0.01
C=P.FC[SiH2]Cl → FC[SiH](Cl)CP: 1.11 ± 0.02
C=P.CC[SiH2]Cl → CC[SiH](Cl)CP: 1.17 ± 0.02
C#C[SiH2]Cl.C=P → C#C[SiH](Cl)CP: 1.20 ± 0.02
C=P.Cl[SiH2]Cl → PC[SiH](Cl)Cl: 1.28 ± 0.02
C=P.S[SiH2]Cl → PC[SiH](S)Cl: 1.36 ± 0.02
C=P.CC(=O)[SiH2]Cl → CC(=O)[SiH](Cl)CP: 1.37 ± 0.02
C=P.Cl[SiH2]Oc1ccccc1 → PC[SiH](Cl)Oc1ccccc1: 1.37 ± 0.03
C=P.CS[SiH2]Cl → CS[SiH](Cl)CP: 1.38 ± 0.02
C=P.Cl[SiH2]c1ccco1 → PC[SiH](Cl)c1ccco1: 1.40 ± 0.03
C=P.CN(C)[SiH2]Cl → CN(C)[SiH](Cl)CP: 1.44 ± 0.02
C=P.[SiH3][SiH2]Cl → [SiH3][SiH](Cl)CP: 1.53 ± 0.02
C=P.CC(=O)C[SiH2]Cl → CC(=O)C[SiH](Cl)CP: 1.53 ± 0.02
C#CC[SiH2]Cl.C=P → C#CC[SiH](Cl)CP: 1.56 ± 0.02